Calculated reactions and barriers (gas phase, electronic energies; reactants and products apart; closed-shell steps only; machine-learned potential)

CC1O[CH2:1]C2=C1C2=[O:2] → CC1O[CH:1]=C2C1=C2[OH:2] ([1,5] hydrogen shift): broken C1–H3; formed O2–H3; barrier 3.92 ± 0.02 eV   ΔE 1.51 ± 0.02 eV

CN(N)[C:2](=O)[Br:3].N#CNC(S)[OH:1] → CN(N)[C:2](=O)[O:1]C(S)NC#N.[BrH:3] (exchange): broken O1–H4, C2–Br3; formed O1–C2, H4–Br3; barrier 0.93 ± 0.04 eV   ΔE -0.33 ± 0.04 eV

CN(C(=O)Br)[NH2:3].OC(S)N[C:2]#[N:1] → CN(C(=O)Br)[NH:3][C:2](NC(O)S)=[NH:1] (addition): broken N3–H4; formed N1–H4, C2–N3; barrier 2.57 ± 0.04 eV   ΔE -1.02 ± 0.04 eV

C=C[CH:1]1[NH:2]NC/C(=C(\C)S)[S:3]1 → C=C/[CH:1]=[N:2]/NC/C(=C(\C)S)[SH:3] (rearrangement): broken C1–S3, N2–H4; formed S3–H4; barrier 1.56 ± 0.04 eV   ΔE 0.18 ± 0.03 eV

C/C(S)=C1\C[NH:4][NH:3][CH:2](C=[CH2:1])S1 → C/C(S)=C(\C[N:4]=[NH:3])S/[CH:2]=C/[CH3:1] (rearrangement): broken C2–N3, N4–H5; formed C1–H5; barrier 2.38 ± 0.09 eV   ΔE 0.32 ± 0.03 eV

C/C(S)=C1\CN[NH:3]C([CH:2]=[CH2:1])S1 → C/C(S)=C1\CN[N:3]2[C@H](S1)[C@H:2]2[CH3:1] (rearrangement): broken N3–H4; formed C1–H4, C2–N3; barrier 2.82 ± 0.03 eV   ΔE 0.42 ± 0.03 eV

C/C(=C1\CNNC([CH:2]=[CH2:1])S1)[SH:3] → CC1=C2CNNC(S2)[CH2:2][CH2:1][S:3]1 (rearrangement): broken S3–H4; formed C1–S3, C2–H4; barrier 2.87 ± 0.03 eV   ΔE -0.38 ± 0.03 eV

C/N=[C:1]1\C(O)=C=[N:4][CH2:3][O:2]1 → CN=[C:1]=C(O)C#[N:4].[O:2]=[CH2:3] (retro-[4+2] cycloaddition): broken C1–O2, C3–N4; barrier 0.84 ± 0.03 eV   ΔE -0.51 ± 0.03 eV

OC1=C=[N:2]CO/C1=N/[CH3:1] → OC1=C(N=[CH2:1])OC[NH:2][C]1 ([1,6] hydrogen shift): broken C1–H3; formed N2–H3; barrier 2.73 ± 0.03 eV   ΔE -0.60 ± 0.03 eV

OC1=[C:2]=NCO/C1=N/[CH3:1] → OC1=C(N=[CH2:1])OCN=[CH:2]1 ([1,5] hydrogen shift): broken C1–H3; formed C2–H3; barrier 2.91 ± 0.03 eV   ΔE -2.09 ± 0.03 eV